Isomers by computed energy, kcal/mol (gas phase, no zero-point energy; best shapes found; ±0.7 kcal/mol)

isomer,energy
S=C[C@@H]1/C(=C/CCl)[C@@]1(S)Cl,0.0
S=C[C@@H]1/C(=C/CCl)[C@]1(S)Cl,0.0
S/C=C/C(S)(Cl)C#CCCl,2.1
SC[C@@H]1C(=C=CCl)[C@]1(S)Cl,14.6

isomer,energy
FC(F)(F)CCOC(F)(F)F,0.0
CC(F)(OC(F)(F)F)C(F)F,9.1
FC(F)C(F)COC(F)(F)F,16.2
FCC(OC(F)(F)F)C(F)F,17.9